Calculated reaction energies (gas phase, no zero-point energy; reactants and products apart; closed-shell steps only; machine-learned potential, ±2 kJ/mol)

**C=C(O)C(Cl)CN=O**

| product | reaction energy (kJ/mol) | kind |
|---|---|---|
| O=C1CN(O)CC1Cl | -103 |  |
| O=C1CONCC1Cl | -85 |  |
| C=NOC/C(O)=C\Cl | -20 | [3,3] sigmatropic shift |
| C=NOC/C(O)=C/Cl | -28 | [3,3] sigmatropic shift |
| C[C@@]1(O)ON=C[C@@H]1Cl | -136 |  |
| C[C@@]1(O)ON=C[C@H]1Cl | -138 |  |
| C=C1ON(O)CC1Cl | 47 |  |
| C=C(O)C(Cl)/C=N/O | -63 | [1,3] hydrogen shift |
| O[C@@H]1CON=C[C@@H]1Cl | -85 |  |

* * *

**N#COC1=NC1.O=C1CON1**

| product | reaction energy (kJ/mol) | kind |
|---|---|---|
| N=C(OC1=CON1)OC1=NC1 | -9 | addition |
| N#COC1=CN1.O=C1CON1 | 157 | hydrogen shift, carried by another molecule |